Loss of hydrogen fluoride: 6 computed examples (gas phase, no zero-point energy; closed-shell steps only; machine-learned potential, ±3 kJ/mol)

barrier in kJ/mol
C=C=C1CO[SiH2]C(F)N1 → C=C=C1CO[SiH2]C=N1.F: 173
C/N=C\C#CC(O)F → C/N=C\C#CC=O.F: 197
C=C(C(C)C)C(F)CC → C=C(/C=C/C)C(C)C.F: 243
C[C@@]1(C#N)C=CC[C@]1(C)F → CC1=CC=CC1(C)C#N.F: 249
C[C@H](F)C[C@H](C)Br → C=CCC(C)Br.F: 250
CC/C(F)=C(\CC)CCl → CC=C=C(CC)CCl.F: 298